Lowest calculated barriers found (gas phase, no zero-point energy; products apart; closed-shell steps only)

CCCCN1C=C2CCOC21

| product | barrier (kJ/mol) | reaction energy (kJ/mol) |
|---|---|---|
| CCCC/N=C/C1=COCC1 | 58 ± 3 | -143 ± 3 |
| C#CCCO/C=N/CCCC | 258 ± 9 | -26 ± 3 |
| C[C@H]1CCN2[C@@H]1[C@@H]1CCO[C@@H]12 | 317 ± 3 | -162 ± 3 |

---

OCC#CC1C[SiH2]1

| product | barrier (kJ/mol) | reaction energy (kJ/mol) |
|---|---|---|
| C=C=C=CC[SiH2]O | 130 ± 2 | -188 ± 2 |
| OC=C=C=CC[SiH3] | 200 ± 2 | -21 ± 2 |
| OC/C=C1\[C@H]2C[Si@@H]12 | 215 ± 2 | -35 ± 2 |

---

C=C(CC)C(F)CCC

| product | barrier (kJ/mol) | reaction energy (kJ/mol) |
|---|---|---|
| C=C(/C=C/CC)CC.F | 243 ± 3 | 41 ± 3 |
| C=CC.CC/C(C)=C\F | 253 ± 3 | 103 ± 3 |
| C=CC.CC/C(C)=C/F | 255 ± 3 | 102 ± 3 |
| CCC/C=C(\CC)CF | 268 ± 3 | 10 ± 3 |
| CC[C@H]1C[C@@H](C)C[C@@H]1F | 446 ± 3 | -70 ± 3 |

---

CC1=NC([SiH3])CC=N1

| product | barrier (kJ/mol) | reaction energy (kJ/mol) |
|---|---|---|
| CC1=NCCC([SiH3])=N1 | 165 ± 2 | -1 ± 2 |
| C=C/N=C(C)\N=C\[SiH3] | 165 ± 2 | 95 ± 2 |
| CC1=NCCC2[SiH2]N12 | 188 ± 2 | -2 ± 3 |
| CC1=NC=CC([SiH3])N1 | 211 ± 2 | -3 ± 2 |
| CC1=NC2CCN1[SiH2]2 | 237 ± 3 | -42 ± 2 |
| CC1=N[C@H]2C[C@@]2([SiH3])N1 | 241 ± 2 | 26 ± 2 |
| CC1=NC(C)C([SiH3])=N1 | 269 ± 2 | -35 ± 2 |

---

CC#CCN(C)C

| product | barrier (kJ/mol) | reaction energy (kJ/mol) |
|---|---|---|
| C=C=[C-]C[NH+](C)C | 250 ± 2 | 221 ± 2 |

---

CC12CCN=C(CC1)C2=S

| product | barrier (kJ/mol) | reaction energy (kJ/mol) |
|---|---|---|
| C[C@]12CC=N[C@@]1(C=S)CC2 | 173 ± 3 | -47 ± 3 |
| CC1=C2SCCN=C2CC1 | 182 ± 9 | -161 ± 3 |
| CC12CC=NC(=C1S)CC2 | 230 ± 3 | 103 ± 3 |
| C[C@]12CCN=C3[C@H](C1)[C@@]32S | 341 ± 9 | 134 ± 3 |

---

CB(P)[C@H]1CCO[C@H](O)O1

| product | barrier (kJ/mol) | reaction energy (kJ/mol) |
|---|---|---|
| CB(P)C(CCO)OC=O | 172 ± 3 | -7 ± 3 |
| CB(P)C(O)CCOC=O | 181 ± 3 | -10 ± 3 |

---

[BH3-][NH2+]CP(C)C

| product | barrier (kJ/mol) | reaction energy (kJ/mol) |
|---|---|---|
| BNCP(C)C.[H][H] | 174 ± 2 | 5 ± 2 |
| C.[BH3-][NH+]1CP1C | 375 ± 9 | 99 ± 2 |

---

CC(C)(F)CC(C)(O)Br

| product | barrier (kJ/mol) | reaction energy (kJ/mol) |
|---|---|---|
| Br.CC(=O)CC(C)(C)F | 117 ± 3 | 36 ± 3 |
| Br.C/C(O)=C/C(C)(C)F | 121 ± 3 | 88 ± 3 |
| Br.C/C(O)=C\C(C)(C)F | 149 ± 3 | 95 ± 3 |
| C=C(C)CC(C)(O)Br.F | 247 ± 3 | 65 ± 3 |
| CC(C)=CC(C)(O)Br.F | 250 ± 3 | 76 ± 3 |
| C=C(Br)CC(C)(C)F.O | 331 ± 3 | 79 ± 3 |

---

O=C1NNCCS1

| product | barrier (kJ/mol) | reaction energy (kJ/mol) |
|---|---|---|
| OC1=NNCCS1 | 191 ± 2 | 32 ± 2 |
| O=C=NNCCS | 280 ± 2 | 82 ± 2 |
| N=CCSC(=N)O | 295 ± 2 | 1 ± 2 |
| OC12NN1CCS2 | 305 ± 2 | 111 ± 2 |
| N=CCSC(N)=O | 318 ± 9 | -75 ± 2 |
| C=CSC(=O)NN | 321 ± 2 | 43 ± 2 |

---

CC(=O)SNO

| product | barrier (kJ/mol) | reaction energy (kJ/mol) |
|---|---|---|
| CC(O)=S.N=O | 122 ± 2 | 107 ± 2 |
| CC(=O)O.N=S | 218 ± 2 | -38 ± 9 |
| C=C(O)SNO | 296 ± 2 | 81 ± 2 |

---

CCC1=C(CS)CSN=C1C

| product | barrier (kJ/mol) | reaction energy (kJ/mol) |
|---|---|---|
| CCC1=C(C)NSCC12CS2 | 215 ± 3 | 35 ± 3 |
| C=C1CSN=C(C)/C1=C/C.S | 231 ± 9 | 80 ± 3 |
| C=C1C[S+](S)[N-]C(C)=C1CC | 234 ± 9 | 101 ± 3 |
| CCC1=C(C)NSC=C1CS | 238 ± 3 | 35 ± 3 |
| C=C1CSN=C(C)/C1=C\C.S | 239 ± 3 | 110 ± 3 |